Easiest reactions found, calculated (electronic energies, gas phase; reactants and products apart; closed-shell steps only)

From C=C(O)CCC.O/C(=C\F)N1NO1

| product | reaction energy (eV) | barrier (eV) |
|---|---|---|
| CCC[C@](C)(O)[C@@H](F)C(=O)N1NO1 | -1.37 ± 0.04 | 1.19 ± 0.04 |
| CCCC(=O)CC(O)(CF)N1NO1 | -1.61 ± 0.04 | 1.31 ± 0.04 |

From CC(C)(N)CC(=C=O)CO

| product | reaction energy (eV) | barrier (eV) |
|---|---|---|
| C=O.CC(C)(N)CC#CO | 2.21 ± 0.03 | 2.39 ± 0.03 |
| C=O.CC(C)(N)CC=C=O | 0.94 ± 0.03 | 2.82 ± 0.03 |

From CC#C[C@]1(Br)CC[C@H](O)[C@H]1C

| product | reaction energy (eV) | barrier (eV) |
|---|---|---|
| Br.C=C=C=C1CC[C@H](O)[C@H]1C | 1.22 ± 0.04 | 1.86 ± 0.03 |
| C=CC(O)CCC(Br)=C=CC | 0.88 ± 0.03 | 2.74 ± 0.03 |
| CC#CC1(Br)CCC=C1C.O | 0.38 ± 0.03 | 2.83 ± 0.03 |
| CC#C[C@]1(Br)CC=C[C@H]1C.O | 0.61 ± 0.03 | 3.13 ± 0.03 |
| C[C@@H]1C[C@H]2C(=C1Br)CC[C@@H]2O | -1.06 ± 0.03 | 3.48 ± 0.09 |
| CC#C[C@](Br)(CC)[C@H](C)C=O | 0.36 ± 0.03 | 3.65 ± 0.03 |
| CC#CC(Br)(CC)CCC=O | 0.33 ± 0.03 | 3.83 ± 0.03 |
| CC#CC(Br)(CC)C/C=C/O | 0.67 ± 0.03 | 5.35 ± 0.03 |

From CCN(N)C(C)(S)SCCl

| product | reaction energy (eV) | barrier (eV) |
|---|---|---|
| CC[NH+](N)C(C)([S-])SCCl | 0.51 ± 0.03 | 1.28 ± 0.03 |

From NCO[C@H]1C(=O)C[C@H]1Cl

| product | reaction energy (eV) | barrier (eV) |
|---|---|---|
| C=N.O=C1C[C@@H](Cl)[C@H]1O | 0.72 ± 0.03 | 2.00 ± 0.03 |

From CB[C@]1(C)C[C@@H](C)O1

| product | reaction energy (eV) | barrier (eV) |
|---|---|---|
| C[BH-]1CC(C)[O+]=C1C | -0.48 ± 0.02 | 0.60 ± 0.02 |
| C[BH2-][C@H]1C(C)=[O+][C@@H]1C | 0.97 ± 0.02 | 1.51 ± 0.03 |
| C=C(C)BC.CC=O | 0.14 ± 0.02 | 2.35 ± 0.02 |
| C=CCC(C)(O)BC | -0.18 ± 0.02 | 2.74 ± 0.02 |

From CC=C=C(O)S.CP(S)OC=S

| product | reaction energy (eV) | barrier (eV) |
|---|---|---|
| C/C=C(\C(O)=S)C(S)OP(C)S | -1.90 ± 0.04 | 0.60 ± 0.04 |
| C/C=C(\C(=O)S)C(S)OP(C)S | -1.88 ± 0.04 | 0.73 ± 0.04 |
| C/C=C(\SCOP(C)S)C(O)=S | -1.82 ± 0.04 | 0.77 ± 0.04 |

From CC(P)/C=C(\N)CBr

| product | reaction energy (eV) | barrier (eV) |
|---|---|---|
| C/C=C/C(=N)CBr.P | 0.95 ± 0.02 | 2.05 ± 0.03 |
| C[C@H]1P[C@@H]1[C@H](N)CBr | 0.04 ± 0.02 | 2.85 ± 0.02 |
| C.N=C(/C=C/P)CBr | 0.84 ± 0.02 | 3.26 ± 0.09 |
| C[C@H]1P[C@H]1[C@@H](N)CBr | 0.09 ± 0.02 | 3.29 ± 0.02 |
| CBr.CC(P)C=C=N | 1.44 ± 0.02 | 5.03 ± 0.02 |

From CCC(S)SC.ClC1=NSS1

| product | reaction energy (eV) | barrier (eV) |
|---|---|---|
| CC[C@H](SC)S[C@@]1(Cl)NSS1 | -0.20 ± 0.03 | 1.84 ± 0.04 |
| CC[C@H](SC)S[C@]1(Cl)NSS1 | -0.06 ± 0.03 | 1.94 ± 0.03 |

From S=C[C@]12CC[C@H]1COC2

| product | reaction energy (eV) | barrier (eV) |
|---|---|---|
| S/C=C1/CCC=COC1 | -0.08 ± 0.03 | 1.80 ± 0.03 |
| C1=C2COCC2CCS1 | -0.89 ± 0.03 | 2.21 ± 0.09 |
| S=C=C1CCCCOC1 | 0.05 ± 0.03 | 3.06 ± 0.09 |
| SC[C@@]12COC[C@@]13C[C@@H]23 | 1.25 ± 0.03 | 3.12 ± 0.03 |

From CC(=N)C(N)(O)CCON

| product | reaction energy (eV) | barrier (eV) |
|---|---|---|
| C[C@]1(N)O[C@]1(N)CCON | 0.63 ± 0.03 | 1.73 ± 0.03 |
| C[C@]1(N)N[C@]1(O)CCON | 0.73 ± 0.03 | 2.42 ± 0.03 |
| CC(=N)C(=N)CCON.O | 0.71 ± 0.03 | 2.53 ± 0.03 |

From C[C@H](Cl)[C@H]1CO1

| product | reaction energy (eV) | barrier (eV) |
|---|---|---|
| CC(=O)C(C)Cl | -1.15 ± 0.02 | 2.68 ± 0.09 |
| CC(Cl)CC=O | -0.95 ± 0.02 | 2.69 ± 0.09 |